Computed barriers and reaction energies (electronic energies, gas phase; reactants and products apart; ±0.7 kcal/mol)

O=C(O)CC[C:1](=O)[Cl:2].[OH2:3]>>O=C(O)CC[C:1](=O)[OH:3].[ClH:2]
broken C1-Cl2, O3-H4; formed C1-O3, Cl2-H4
barrier 25 kcal/mol   ΔE = -8 kcal/mol

O[C:3](CC[C:1](Cl)=[O:2])=[O:4].[OH2:5]>>O[C:3]1([OH:5])CC[C:1](Cl)([OH:2])[O:4]1
broken O5-H6; formed C1-O4, O2-H6, C3-O5
barrier 38 kcal/mol   ΔE = 4 kcal/mol

O=C(Cl)CC[C:1](O)=[O:2].[OH2:3]>>O=C(Cl)CC[C:1](O)([OH:2])[OH:3]
broken O3-H4; formed C1-O3, O2-H4
barrier 41 kcal/mol   ΔE = 2 kcal/mol

O=C(O)CC[C:1](Cl)=[O:2].[OH2:3]>>O=C(O)CC[C:1](Cl)([OH:2])[OH:3]
broken O3-H4; formed C1-O3, O2-H4
barrier 42 kcal/mol   ΔE = -2 kcal/mol

Cl[C:1](Cc1ccco1)=[O:2].[OH2:3]>>Cl[C:1](Cc1ccco1)([OH:2])[OH:3]
broken O3-H4; formed C1-O3, O2-H4
barrier 39 kcal/mol   ΔE = -6 kcal/mol

O=C(Cl)C[c:1]1occ[cH:2]1.[OH2:3]>>O=C(Cl)C[C:1]1([OH:3])OC=C[CH2:2]1
broken O3-H4; formed C1-O3, C2-H4
barrier 61 kcal/mol   ΔE = -4 kcal/mol

O=C(Cl)Cc1c[cH:1][cH:2]o1.[OH2:3]>>O=C(Cl)CC1=C[CH2:1][CH:2]([OH:3])O1
broken O3-H4; formed C1-H4, C2-O3
barrier 61 kcal/mol   ΔE = -3 kcal/mol

O=C(Cl)Cc1c[cH:1][cH:2]o1.[OH2:3]>>O=C(Cl)CC1=C[CH:1]([OH:3])[CH2:2]O1
broken O3-H4; formed C1-O3, C2-H4
barrier 63 kcal/mol   ΔE = 3 kcal/mol

O=[C:2](Cl)[CH2:1]c1ccco1.[OH2:3]>>O=[C:2](Cl)[OH:3].c1coc([CH3:1])c1
broken C1-C2, O3-H4; formed C1-H4, C2-O3
barrier 79 kcal/mol   ΔE = -3 kcal/mol